Computed activation energies (electronic energies, gas phase; relative to separate molecules; from a machine-learned potential)

Start: C1=CCC=C1.C=CCl
* Cl[C@H]1C[C@@H]2C=C[C@H]1C2, activation energy 79 ± 2 kJ/mol
* ClCCC1C=CC=C1, activation energy 136 ± 2 kJ/mol

* * *

Start: C#CCC=C.C1=CCC=C1
* C#CC[C@H]1C[C@@H]2C=C[C@H]1C2, activation energy 85 ± 2 kJ/mol
* C=CCC1=C[C@H]2C=C[C@@H]1C2, activation energy 94 ± 2 kJ/mol
* C#C/C=C/CC1C=CCC1, activation energy 133 ± 2 kJ/mol
* C=CC/C=C/C1C=CC=C1, activation energy 152 ± 2 kJ/mol
* C#C[C@H](C=C)[C@@H]1C=CCC1, activation energy 169 ± 9 kJ/mol

* * *

Start: C1=CCC=C1.C=CC1CC1
* C1=C[C@H]2C[C@@H]1C[C@@H]2C1CC1, activation energy 104 ± 2 kJ/mol
* C1=CC(CCC2CC2)C=C1, activation energy 140 ± 2 kJ/mol
* C=CC1(C2C=CCC2)CC1, activation energy 225 ± 2 kJ/mol
* C=C[C@H]1C[C@H]1[C@H]1C=CCC1, activation energy 254 ± 2 kJ/mol

* * *

Start: C1=CCC=C1.C=Cc1cccs1
* C1=C[C@H]2C[C@@H]1C[C@H]2c1cccs1, activation energy 68 ± 4 kJ/mol
* C1=C[C@H]2C[C@@H]1C[C@@H]2c1cccs1, activation energy 76 ± 4 kJ/mol
* C1=C[C@H]2[C@@H](C1)CC=C1SC=C[C@@H]12, activation energy 91 ± 4 kJ/mol
* C1=C[C@H]2CC=C3SC=C[C@H]3[C@H]2C1, activation energy 110 ± 4 kJ/mol
* C1=C[C@H]2CC=C3SC=C[C@@H]3[C@H]2C1, activation energy 113 ± 4 kJ/mol
* CC(c1cccs1)C1C=CC=C1, activation energy 126 ± 4 kJ/mol
* C=CC1(C2C=CC=C2)CC=CS1, activation energy 177 ± 4 kJ/mol
* C=CC1(C2=CCC=C2)C=CCS1, activation energy 256 ± 4 kJ/mol

* * *

Start: C1=CCC=C1.C=CC(F)F
* FC(F)[C@H]1C[C@@H]2C=C[C@H]1C2, activation energy 76 ± 3 kJ/mol
* FC(F)CCC1C=CC=C1, activation energy 129 ± 3 kJ/mol
* CC(C(F)F)C1C=CC=C1, activation energy 133 ± 3 kJ/mol
* FC(F)=CCC1C=CCC1, activation energy 169 ± 3 kJ/mol

* * *

Start: C1=CCC=C1.C=Cc1ccc(C#N)cc1
* C=C[C@]12C=CC(C#N)=C[C@H]1[C@@H]1C=C[C@H]2C1, activation energy 136 ± 4 kJ/mol

* * *

Start: C1=CCC=C1.C=CC(C)C
* CC(C)[C@H]1C[C@H]2C=C[C@@H]1C2, activation energy 85 ± 2 kJ/mol
* CC(C)=CCC1C=CCC1, activation energy 148 ± 2 kJ/mol
* C=C(C(C)C)C1CC=CC1, activation energy 384 ± 2 kJ/mol

* * *

Start: C=CC1CCC1.C=[N+]=[N-]
* C1CC(C2CCN=N2)C1, activation energy 61 ± 3 kJ/mol
* C1CC(C2CN=NC2)C1, activation energy 63 ± 3 kJ/mol
* C=NN1CC1C1CCC1, activation energy 129 ± 3 kJ/mol
* C#[N+][N-]C(C)C1CCC1, activation energy 148 ± 3 kJ/mol
* C#[N+][N-]CCC1CCC1, activation energy 156 ± 3 kJ/mol
* C=NNC(=C)C1CCC1, activation energy 249 ± 3 kJ/mol

* * *

Start: C=CSC.CNC
* CSCCN(C)C, activation energy 177 ± 2 kJ/mol
* CSC(C)N(C)C, activation energy 198 ± 2 kJ/mol
* C=CS.CN(C)C, activation energy 284 ± 2 kJ/mol

* * *

Start: C=Cc1ccc(N)cc1.CNC
* CN(C)CCc1ccc(N)cc1, activation energy 193 ± 4 kJ/mol

* * *

Start: C=Cc1ccco1.CNC
* CC(c1ccco1)N(C)C, activation energy 198 ± 3 kJ/mol
* C=CC1(N(C)C)C=CCO1, activation energy 225 ± 3 kJ/mol
* C/C=C1\OC=CC1N(C)C, activation energy 306 ± 3 kJ/mol

* * *

Start: C=Cc1ccccc1.CNC
* CN(C)CCc1ccccc1, activation energy 179 ± 3 kJ/mol